Isomers, calculated energies in kJ/mol (electronic energies, gas phase; best shapes found; ±2 kJ/mol)

| isomer | energy |
|---|---|
| CNC1=NC(C)CN1 | 0 |
| CNC(=N)N=C(C)C | 22 |
| C=C(C)/N=C(\N)NC | 32 |
| C=C(C)NC(=N)NC | 49 |
| CNC1=NC(C)(C)N1 | 71 |

| isomer | energy |
|---|---|
| COB(F)SCC=C=O | 0 |
| COB1SCC(F)=C1O | 92 |
| COB1SCC(F)C1=O | 113 |
| COB1SCC1(F)C=O | 166 |